Lowest calculated barriers found (electronic energies, gas phase; products apart; closed-shell steps only)

reaction, barrier, reaction energy (kcal/mol)
CC(=O)C(C)CC=O>>C[C@H]1C=CO[C@@]1(C)O  42.8 ± 0.3  6.2 ± 0.3
CC(=O)C(C)CC=O>>CC1=C(C)OC(O)C1  46.5 ± 0.4  3.0 ± 0.3
CC(=O)C(C)CC=O>>C=C1O[C@H](O)C[C@H]1C  48.8 ± 0.3  7.2 ± 0.3
CC(=O)C(C)CC=O>>C=CC(C)=O.C=CO  61.4 ± 0.3  34.4 ± 0.3
CC(=O)C(C)CC=O>>C=C(O)C(C)CC=O  70.0 ± 0.3  13.6 ± 0.3
CC(=O)C(C)CC=O>>CC(=O)C(C)/C=C/O  72.6 ± 0.4  10.0 ± 0.3
CC(=O)C(C)CC=O>>C/C(O)=C(\C)CC=O  72.9 ± 0.3  10.4 ± 0.3
CC(=O)C(C)CC=O>>C.CC(=C=O)CC=O  92.3 ± 0.3  29.0 ± 0.3
CC[C@]1(C=O)C[C@H](C)C=C1Cl>>CC[C@]12CC(C)=C[C@@]1(Cl)[C@H]2O  48.0 ± 0.8  14.4 ± 0.8
CC[C@]1(C=O)C[C@H](C)C=C1Cl>>C=O.CCC1=C(Cl)C=C(C)C1  55.5 ± 0.8  24.4 ± 0.8
CC[C@]1(C=O)C[C@H](C)C=C1Cl>>C=C.CC1C=C(Cl)/C(=C/O)C1  58.6 ± 0.8  31.2 ± 0.8
CC[C@]1(C=O)C[C@H](C)C=C1Cl>>CC/C(C=O)=C(\Cl)C=C(C)C  85.0 ± 0.8  9.6 ± 0.8
CC[C@]1(C=O)C[C@H](C)C=C1Cl>>C[C@H]1C[C@@]2(C=O)CC[C@@H]1[C@H]2Cl  116.5 ± 0.8  -10.5 ± 0.8
C#C/C(=N\OC)NC>>CC=C=C(N=O)NC  69.7 ± 0.6  1.9 ± 0.6
CC1([S+]2[BH2-]C2)NO1>>CC12O[NH+]1[BH2-]CS2  7.4 ± 0.5  -22.1 ± 0.5
CC1([S+]2[BH2-]C2)NO1>>CC(=O)N[S+]1[BH2-]C1  40.9 ± 2.1  -56.9 ± 0.5
CC1([S+]2[BH2-]C2)NO1>>C=C(NO)[S+]1[BH2-]C1  65.5 ± 0.5  -3.5 ± 0.5